Ring closure (ring of 4), calculated barrier and reaction energy (gas phase, no zero-point energy; closed-shell steps only; from a machine-learned potential)

barrier, reaction energy in kcal/mol
- C=C(Cl)C(=N)OCC → CCOC1=C(Cl)CN1: 61.9 ± 0.6, 27.9 ± 0.6
- C=C(P)C(F)=S → FC1=C(P)CS1: 33.9 ± 0.4, 6.9 ± 0.4
- CC1(C(=C=O)C(F)=S)CC1 → CC1(C2=C(F)SC2=O)CC1: 8.2 ± 0.7, 6.0 ± 0.7
- C/C=C(O)/C(=C/C)SC → CSC1=C(O)[C@@H](C)[C@@H]1C: 38.2 ± 0.6, 5.4 ± 0.6
- CC1OCCC(Br)=C1N=O → C[C@@H]1OCC[C@]2(Br)ON=C12: 39.2 ± 0.7, 0.6 ± 0.7
- CC/C=C(C)/C(F)=C(\F)CCl → CC[C@@H]1C(C)=C(F)[C@@]1(F)CCl: 41.7 ± 0.8, -1.9 ± 0.8
- CO/C=C(C)/C=C(/C)Cl → CO[C@@H]1C(C)=C[C@]1(C)Cl: 40.6 ± 0.6, 7.2 ± 0.6
- C=NC(=S)N=S → S=NC1=NCS1: 23.8 ± 2.0, -3.4 ± 2.0
- C=NC(=S)N=S → C=NC1=NSS1: 8.8 ± 2.0, -26.8 ± 2.1
- C#CC(N)Br → BrC1[C-]=C[NH2+]1: 63.2 ± 0.4, 59.5 ± 0.4
- C#C/C=N/C(=C)SC → C#CC1CC(SC)=N1: 31.2 ± 0.6, -1.6 ± 0.6
- CC/C=[NH+]\C(C)=O → CCC1[NH+]=C(C)O1: 34.4 ± 0.5, 7.0 ± 0.5